Calculated reactions, lowest barriers found (gas phase, electronic energies; reactants and products apart; closed-shell steps only)

From NC(=O)CS.NC(O)=C=O

| product | reaction energy (kcal/mol) | barrier (kcal/mol) |
|---|---|---|
| NC(=O)C(=O)C(N)(O)CS | -43.0 ± 0.7 | 7.9 ± 0.7 |

From C=CCN=C.CS

| product | reaction energy (kcal/mol) | barrier (kcal/mol) |
|---|---|---|
| C=CCNCSC | -19.4 ± 0.5 | 27.3 ± 0.5 |
| CC1CN1CCS | -14.3 ± 0.5 | 69.9 ± 0.6 |

From O=C1SC2ON12

| product | reaction energy (kcal/mol) | barrier (kcal/mol) |
|---|---|---|
| O=CN1SC1=O | -34.5 ± 0.4 | 24.2 ± 2.0 |
| [O-]c1noc[s+]1 | -16.7 ± 0.4 | 27.4 ± 0.4 |
| O=C=NC1OS1 | -33.3 ± 0.4 | 28.0 ± 2.0 |

From C#N.C=NCCF

| product | reaction energy (kcal/mol) | barrier (kcal/mol) |
|---|---|---|
| N=CC/N=C/CF | -9.5 ± 0.5 | 37.5 ± 0.5 |
| N=CC/N=C\CF | -7.0 ± 0.5 | 38.6 ± 0.5 |
| C=NC/N=C/CF | -2.8 ± 0.5 | 39.9 ± 0.5 |
| C=NCC/N=C\F | -10.7 ± 0.5 | 75.6 ± 0.5 |

From C=NCCN.[SiH4]

| product | reaction energy (kcal/mol) | barrier (kcal/mol) |
|---|---|---|
| C=NCCN[SiH3].[H][H] | -6.5 ± 0.4 | 43.6 ± 0.4 |
| CN([SiH3])CCN | -35.9 ± 0.4 | 48.9 ± 0.4 |
| [CH]N([SiH3])CCN.[H][H] | +33.1 ± 0.4 | 50.8 ± 0.4 |

From CC(=O)C1C=COC=C1

| product | reaction energy (kcal/mol) | barrier (kcal/mol) |
|---|---|---|
| CC(O)=C1C=COC=C1 | +1.9 ± 0.4 | 66.6 ± 0.4 |
| C[C@]12OC=C[C@H]1[C@H]2C=O | +15.3 ± 0.4 | 66.8 ± 0.4 |
| C=C1O[C@H]2C[C@@H]1C=CO2 | +1.9 ± 0.4 | 68.3 ± 2.0 |
| C=C(O)C1C=COC=C1 | +10.8 ± 0.4 | 69.6 ± 0.4 |
| CC(=O)[C@]12C=CO[C@H]1C2 | +10.2 ± 0.4 | 70.3 ± 2.0 |
| C#C.CC(=O)/C=C/C=O | +44.9 ± 0.4 | 72.7 ± 0.4 |
| C1=CCOC=C1.C=C=O | +30.7 ± 0.4 | 76.7 ± 0.4 |